Calculated barriers (gas phase, electronic energies; relative to separate molecules; closed-shell steps only; ±0.04 eV)

Cl[C@@:3]12S[C@@H]1C[O:4]2.SC1([C:2]#[CH:1])CO1 → S[C@@]1([C:2]2=[CH:1][C@:3]3(Cl)S[C@@H]3C[O:4]2)CO1 (two become one): broken C3–O4; formed C1–C3, C2–O4; barrier 2.73 eV